Isomers by computed energy, kcal/mol (gas phase, no zero-point energy; best shapes found; from a machine-learned potential, ±0.7 kcal/mol)

CC=C=C(C)C(=O)CCC  0.0
CC#C/C(C)=C(\O)CCC  6.9
CC=C=C(C)[C@@]1(O)C[C@H]1C  23.7

---

C=CN(C)C(C)/C(F)=N/C  0.0
C=N[C@]1(F)[C@H](C)N(C)[C@@H]1C  4.8
C=C[C@@](F)(N=C)[C@@H](C)NC  5.6

---

C/C=N/CCC(C)(S)C=O  0.0
CCN1CCC(C)(C=O)S1  0.2
C=CC(C)(C=O)SNCC  14.4
C=C(C=O)CCN(S)CC  20.2

---

C[C@@]12CC[C@@H](CPC1=O)C2  0.0
C[C@@]12CC[C@@H](CP=C1O)C2  6.5
C[C@@H]1CC[C@@H](CP=C=O)C1  11.9
C=PC(=O)C1(C)CCCC1  21.5
CC1=CCC(CPC=O)C1  22.7
CC1=CC(CPC=O)CC1  22.9

---

C/N=C(\N)CC/C(C)=C/F  0.0
C=C(C)C(F)N(C)C(=C)N  7.5
C=C(C)C(F)[NH+](C)C(=C)[NH-]  47.6
[CH-]=C([NH3+])N(C)C(F)C(=C)C  81.0

---

CC[C@@]1(Cl)S[C@@H](O)C1(C)C  0.0
CCC(=S)C(C)(C)C(O)Cl  1.6
CCC(S)(Cl)C(C)(C)C=O  1.8

---

C=C1CN=C(OC)CN1  0.0
C=C(OC)N(C)CC#N  9.9
C=C(OC)N1CC(=N)C1  28.8

---

C=CC(=O)O/C(O)=C/C  0.0
C[C@@H](C(=O)O)[C@@H]1C=C1O  21.0
C[C@@H](C(=O)O)[C@H]1C=C1O  21.6
C/C=C(\O)OC1(O)C=C1  53.5

---

C[SiH]1NCCCN1S  0.0
C[C@@H]1CN[Si@@H](C)N1S  0.7
C=CCN[SiH](C)NS  12.7
C[Si@H]1N(S)[C@]1(C)CN  51.6
[CH2-][SiH]1NCC(C)[NH+]1S  54.1

---

C=C(C)C1(CC)NCS1  0.0
C=C(C)/C(CC)=[NH+]/C[S-]  11.0
C=C(C)/C(CC)=[NH+]\C[S-]  13.5
C=[NH+]C([S-])(CC)C(=C)C  20.2